Isomers by computed energy, kJ/mol (electronic energies, gas phase; best shapes found)

C/C(=C/C=N)CN  0
CC1(CN)CC=N1  33 ± 2
C[C@@]12CN[C@@H](C1)N2  38 ± 2
CC1(CN)C=CN1  73 ± 2

---

C=C/N=C/C(C)C=C  0
C[C@@H]1CCN2C=C[C@H]12  5 ± 2
C/C=C/CC1CC=N1  23 ± 2
C=C[C@@H](C)[C@H]1CC=N1  25 ± 2

---

CS(=O)/C=C\OP(=O)(O)O  0
C[S+](/C=C\[O-])OP(=O)(O)O  27 ± 3
C[S+](/C=C\O)OP(=O)([O-])O  29 ± 3
C[S+](O)/[C-]=C\OP(=O)(O)O  148 ± 3

---

O=C(F)C1=NSC(O)N1O  0
O=CS/N=C(\NO)C(=O)F  17 ± 3
O=C(F)/C(N=S=CO)=N\O  100 ± 3
O=CN(O)C(N=S)C(=O)F  113 ± 9
O[C@@H]1SN=C2N1O[C@]2(O)F  124 ± 3
O=NC(O)SN=C=C(O)F  285 ± 3

---

O=BC1CCCO1  0
OBC1=CCCO1  29 ± 2
O=C1BOCCC1  36 ± 2
B1OC12CCCO2  145 ± 2
OB[C@@]12C[C@@H]1CO2  167 ± 2

---

O=C=NCc1ccco1  0
O=C1N=C[C@@H]2OC=C[C@H]12  46 ± 3
O=C1NC=C2OC=CC12  78 ± 3
C=C=CC(=O)CN=C=O  101 ± 3
O=C=NCC=C=CC=O  129 ± 3
C=C1OC=CC1OC#N  169 ± 3
O=C1[C@@H]2C=C[C@@]3(CN13)O2  272 ± 3